Calculated relative energies of isomers, eV (gas phase, no zero-point energy; best shapes found; from a machine-learned potential, ±0.03 eV)

CN1C=COCC1F  0.00
C[N+](/C=C\[O-])=C/CF  0.88
C[NH+]1C=CO[CH-]C1F  2.73